Easiest reactions found, calculated (gas phase, no zero-point energy; reactants and products apart; closed-shell steps only; from a machine-learned potential)

reaction, barrier, reaction energy (kcal/mol)
C[Si](C)(Cl)Cc1ccc(C#N)cc1.S>>C[Si](C)(Cl)Cc1ccc(C(=N)S)cc1,49.8 ± 1.0,-5.6 ± 1.0
C[Si](C)(Cl)Cc1ccc(C#N)cc1.S>>C[Si](C)(Cl)C[C@@]1(S)C=C[C@@H](C#N)C=C1,52.4 ± 1.0,21.9 ± 1.0
C[Si](C)(Cl)Cc1ccc(C#N)cc1.S>>C[Si](C)(Cl)CC1(S)C=CC(C#N)=CC1,58.6 ± 1.0,17.1 ± 1.0
CC1=CC(Br)=C=C1>>CC1=CC#CC1Br,44.7 ± 2.1,14.7 ± 2.1
CC1=CC(Br)=C=C1>>CC1C#CC(Br)=C1,53.6 ± 2.1,16.8 ± 2.1
BO.C[Si](C)(Cl)Cc1ccc(C(F)(F)F)cc1>>C[Si](C)(Cl)CC1=CCC(C(F)(F)F)=CC1BO,44.9 ± 1.2,-0.4 ± 1.2
C[Si](C)(Cl)Cc1ccco1.P>>C[Si](C)(Cl)CC1(P)C=CCO1,41.0 ± 0.8,-0.8 ± 0.8
C[Si](C)(Cl)Cc1ccco1.P>>C[Si](C)(Cl)CC1=CC(P)CO1,47.1 ± 2.1,-6.7 ± 0.8
C[Si](C)(Cl)Cc1ccco1.P>>C[Si](C)(Cl)/C=C1/CC=CO1.P,53.8 ± 0.8,14.8 ± 0.8
C[Si](C)(Cl)Cc1ccco1.P>>C[Si](C)(Cl)CC1(P)CC=CO1,54.1 ± 0.8,-2.2 ± 0.8
C[Si](C)(Cl)Cc1ccco1.P>>C.C[Si](P)(Cl)Cc1ccco1,73.6 ± 0.8,-5.5 ± 0.8
C#[N+][O-].C[Si](C)(Cl)CCC#N>>C[Si](C)(CCC#N)O/N=C\Cl,30.7 ± 0.8,-22.4 ± 0.8
C#[N+][O-].C[Si](C)(Cl)CCC#N>>C[Si](C)(Cl)CCC#N.[C-]#[N+]O,66.1 ± 0.8,14.7 ± 0.8
C#[N+][O-].C[Si](C)(Cl)CCC#N>>C=C[Si](C)(C)Cl.[C-]#[N+]/C=N\O,89.5 ± 0.8,18.2 ± 0.8
FC[C@H]1[C@H]2C[C@@]12F>>C=C(F)/C=C\CF,36.0 ± 0.5,-33.9 ± 0.5
FC[C@H]1[C@H]2C[C@@]12F>>C=C[C@@]1(F)C[C@H]1F,68.4 ± 0.5,-21.3 ± 0.5
FC[C@H]1[C@H]2C[C@@]12F>>FCC1=CC1CF,72.6 ± 2.1,0.1 ± 0.5
FC[C@H]1[C@H]2C[C@@]12F>>C=C1[C@H]2C[C@@]12F.F,73.0 ± 0.6,16.6 ± 0.5
FC[C@H]1[C@H]2C[C@@]12F>>F/C=C/C1(F)CC1,80.5 ± 0.5,-24.1 ± 0.5
FC[C@H]1[C@H]2C[C@@]12F>>F.FCC1C2=C1C2,89.7 ± 0.5,59.3 ± 0.5
CCC(=O)[C@H]1C[C@]1(N)CC>>CCC(=N)C/C=C(\O)CC,12.6 ± 0.7,-3.7 ± 0.7
CCC(=O)[C@H]1C[C@]1(N)CC>>CCC(=O)[C@H]1[CH-][C@]1([NH3+])CC,71.5 ± 0.7,61.7 ± 0.7
CCC(=O)[C@H]1C[C@]1(N)CC>>CCC(=O)/C(C)=C(\N)CC,72.0 ± 0.7,-15.2 ± 0.7
CCC(=O)[C@H]1C[C@]1(N)CC>>C/C=C(\O)[C@H]1C[C@]1(N)CC,77.2 ± 0.7,10.0 ± 0.7
CN[C@H]1CO[C@]2([SiH3])C[C@@H]2C1>>CN[C@H]1CO[SiH2][C@@H]2C[C@@H]2C1,61.7 ± 0.7,-40.8 ± 0.7
CN[C@H]1CO[C@]2([SiH3])C[C@@H]2C1>>C=C1C[C@@H](NC)CO[C@@H]1[SiH3],64.6 ± 0.7,-6.0 ± 0.7
CN[C@H]1CO[C@]2([SiH3])C[C@@H]2C1>>CNC1COC([SiH3])=C(C)C1,67.4 ± 0.7,-14.4 ± 0.7
CN[C@H]1CO[C@]2([SiH3])C[C@@H]2C1>>CNC1C=CC[C-]([SiH3])[OH+]C1,77.2 ± 0.7,70.1 ± 0.7
CN[C@H]1CO[C@]2([SiH3])C[C@@H]2C1>>C/N=C\CO[C@]1([SiH3])C[C@@H]1C,104.8 ± 0.7,15.5 ± 0.7
CN[C@H]1CO[C@]2([SiH3])C[C@@H]2C1>>C/N=C/CO[C@]1([SiH3])C[C@@H]1C,108.3 ± 0.7,12.5 ± 0.7
CN[C@H]1CO[C@]2([SiH3])C[C@@H]2C1>>C/N=C/C[C@H]1C[C@@]1([SiH3])OC,110.4 ± 0.7,12.5 ± 0.7